Computed barriers and reaction energies (electronic energies, gas phase; relative to separate molecules; from a machine-learned potential, ±0.8 kcal/mol)

CN1[C:3]2=C(S)[CH:4]12.CO[CH:1]1N[C:2]1=O>>CO[C@H:1]1N[C:2](=O)[C@@:3]12C(S)=[CH:4]N2C
broken C1–C2, C3–C4; formed C1–C3, C2–C3
activation energy 2 kcal/mol   ΔE -104 kcal/mol


C[CH:1](S)C=[C:2]=O.O=C(CS)[C:4]#[N:3]>>C/[C:1](S)=C\[C:2](=O)/[N:3]=[CH:4]/C(=O)CS
broken C1–H5; formed C2–N3, H5–C4
activation energy 37 kcal/mol   ΔE -23 kcal/mol

CC(S)[CH:1]=C=[O:2].O=C(CS)[C:4]#[N:3]>>CC(S)[C:1]#C[O:2][C:4](C(=O)CS)=[NH:3]
broken C1–H5; formed O2–C4, H5–N3
activation energy 43 kcal/mol   ΔE 19 kcal/mol

CC(S)[CH:1]=[C:2]=O.SCC(C#[N:3])=[O:4]>>C[C@@H](S)[C@H:1]1[C:2](=O)[N:3]=C=C(CS)[O:4]1
formed C1–O4, C2–N3
activation energy 46 kcal/mol   ΔE 21 kcal/mol